Easiest reactions found, calculated (gas phase, no zero-point energy; reactants and products apart; closed-shell steps only; from a machine-learned potential)

OCC1CC=N1

| product | barrier (kcal/mol) | reaction energy (kcal/mol) |
|---|---|---|
| C=C/N=C/CO | 35.5 ± 0.4 | -7.6 ± 0.4 |
| C=C/N=C\CO | 37.6 ± 0.4 | -0.8 ± 0.4 |
| C1O[C@H]2C[C@@H]1N2 | 54.7 ± 0.5 | 2.7 ± 0.4 |
| C#N.C=CCO | 55.0 ± 2.0 | 3.2 ± 0.4 |
| C1=NCC1.C=O | 55.7 ± 0.4 | 23.1 ± 0.4 |
| C1=[NH+][CH-]C1.C=O | 61.9 ± 0.5 | 63.8 ± 0.4 |
| C=C1CC=N1.O | 75.3 ± 0.4 | 12.9 ± 0.4 |

---

CCO/C(S)=C(/C)N

| product | barrier (kcal/mol) | reaction energy (kcal/mol) |
|---|---|---|
| CC(N)=C=S.CCO | 40.3 ± 0.6 | 26.2 ± 0.6 |

---

CCC1(CC)SCCN1C

| product | barrier (kcal/mol) | reaction energy (kcal/mol) |
|---|---|---|
| C=CN(C)C(S)(CC)CC | 83.2 ± 2.1 | 15.9 ± 0.7 |
| CCC(CC)=NCCSC | 86.1 ± 0.8 | 6.9 ± 0.7 |
| C=C.CCC(=S)N(C)CC | 96.1 ± 2.1 | 23.5 ± 0.8 |
| C/C=C1\SCCN1C.CC | 96.5 ± 2.1 | 16.1 ± 0.7 |
| C.C=C(CC)SC/C=N/C | 103.2 ± 2.1 | 26.1 ± 0.7 |

---

C=CC1C=CCC=C1

| product | barrier (kcal/mol) | reaction energy (kcal/mol) |
|---|---|---|
| C[C@@H]1[C@@H]2C=CC=C[C@H]12 | 39.4 ± 0.4 | -1.7 ± 0.3 |
| C=C.c1ccccc1 | 53.3 ± 0.3 | -10.6 ± 0.4 |
| C1=CC2(C=CC1)CC2 | 58.0 ± 0.4 | 1.9 ± 0.3 |
| C=CC1=C[C@H]2C[C@H]2C1 | 60.3 ± 0.3 | 5.1 ± 0.3 |
| C1=C[C@H]2[C@H]3C[C@@H](C1)[C@@H]23 | 67.6 ± 2.0 | 11.6 ± 0.3 |
| C#C.C1=CCCC=C1 | 73.3 ± 0.4 | 38.5 ± 0.3 |
| C[C@@H]1[C@@H]2C=C[C@H]1C=C2 | 88.5 ± 0.6 | 6.5 ± 0.3 |

---

C#CCC(=O)F.C1=C2OCC2=NN1

| product | barrier (kcal/mol) | reaction energy (kcal/mol) |
|---|---|---|
| C#CCC1(F)OCc2n[nH]cc2O1 | 46.7 ± 0.9 | -60.2 ± 0.9 |

---

CC(=O)N[C@@H]1C=C[C@H](c2cccs2)C=C1

| product | barrier (kcal/mol) | reaction energy (kcal/mol) |
|---|---|---|
| C.O=C=N[C@@H]1C=C[C@H](c2cccs2)C=C1 | 86.9 ± 1.1 | 18.2 ± 1.1 |

---

COC(=O)[C@@H]1C=C[C@H](CF)C=C1

| product | barrier (kcal/mol) | reaction energy (kcal/mol) |
|---|---|---|
| COC(=O)C1=C[C@@H]2[C@H](C1)[C@@H]2CF | 58.3 ± 0.8 | 7.6 ± 0.8 |
| C=C1C=CC(C(=O)OC)C=C1.F | 59.1 ± 0.8 | 3.3 ± 0.8 |
| COC(=O)[C@H]1[C@H]2C=C(CF)C[C@H]21 | 64.0 ± 0.8 | 8.7 ± 0.8 |
| COC(=O)C1=CCC(CF)C=C1 | 104.3 ± 2.2 | -4.7 ± 0.8 |

---

C=CCC(O)(F)C=N

| product | barrier (kcal/mol) | reaction energy (kcal/mol) |
|---|---|---|
| C=CCC(=O)C=N.F | 47.0 ± 0.6 | 12.8 ± 0.6 |
| C=CCN/C=C(\O)F | 48.8 ± 0.6 | 17.1 ± 0.6 |
| C=C/C=C(\O)C=N.F | 60.0 ± 0.6 | 7.4 ± 0.6 |
| C=CCC(O)=C=N.F | 72.0 ± 0.6 | 35.5 ± 0.6 |
| N=CC1(F)CCCO1 | 76.8 ± 0.6 | -7.2 ± 0.6 |
| C=CC.N=CC(=O)F | 89.5 ± 0.6 | 11.2 ± 0.6 |
| C=CCC(=O)F.C=N | 94.2 ± 0.6 | 11.7 ± 0.6 |